Calculated reactions and barriers (gas phase, electronic energies; products apart)

CC(=[C:1](C)C)[O:2][CH:3](C)[CH3:4]>>CC([CH:1](C)C)=[O:2].C[CH:3]=[CH2:4]
broken O2–C3, C4–H5; formed C1–H5
activation energy 1.91 ± 0.02 eV; ΔE = 0.26 ± 0.02 eV

CC(C)=C(C)[O:1][CH:2](C)[CH3:3]>>CC(C)=C(C)[OH:1].C[CH:2]=[CH2:3]
broken O1–C2, C3–H4; formed O1–H4
activation energy 2.82 ± 0.02 eV; ΔE = 0.73 ± 0.02 eV

CC(=[C:1](C)C)[O:2][CH:3](C)C>>CC([C:1](C)(C)[CH:3](C)C)=[O:2]
broken O2–C3; formed C1–C3
activation energy 3.37 ± 0.09 eV; ΔE = -0.75 ± 0.02 eV

CC(C)=[C:1]([CH3:2])[O:3]C(C)C>>CC(C)=[C:1]=[CH2:2].CC(C)[OH:3]
broken C1–O3, C2–H4; formed O3–H4
activation energy 3.38 ± 0.02 eV; ΔE = 1.29 ± 0.02 eV

CC[C:1](C(N)OC[OH:3])=[O:2]>>CC[C@:1]1([OH:2])[C@@H](N)OC[O:3]1
broken O3–H4; formed C1–O3, O2–H4
activation energy 1.74 ± 0.03 eV; ΔE = -0.17 ± 0.03 eV

CCC(=O)C(N)[O:1][CH2:2][OH:3]>>CCC(=O)C(N)[OH:1].[CH2:2]=[O:3]
broken O1–C2, O3–H4; formed O1–H4
activation energy 2.20 ± 0.03 eV; ΔE = 0.64 ± 0.03 eV

CCC(=O)[CH:1]([NH2:2])[O:3]CO>>CCC(=O)[CH:1]=[NH:2].OC[OH:3]
broken C1–O3, N2–H4; formed O3–H4
activation energy 2.44 ± 0.03 eV; ΔE = 0.71 ± 0.03 eV

CC[C:1](C(OCO)[NH2:3])=[O:2]>>CC[C@:1]1([OH:2])[C@H](OCO)[NH:3]1
broken N3–H4; formed C1–N3, O2–H4
activation energy 2.73 ± 0.03 eV; ΔE = 1.05 ± 0.03 eV

CC[C:1](C(N)O[CH2:3]O)=[O:2]>>CC[C@:1]1([OH:2])[C@@H](N)O[C@@H:3]1O
broken C3–H4; formed C1–C3, O2–H4
activation energy 3.79 ± 0.03 eV; ΔE = 0.33 ± 0.03 eV